Calculated reactions, lowest barriers found (gas phase, no zero-point energy; reactants and products apart; machine-learned potential)

C=C/C=C/CC=C.C=P
→ C=CCC1C=CCPC1: activation energy 44 ± 3 kJ/mol   ΔE = -190 ± 3 kJ/mol  ([4+2] cycloaddition)
→ C=C/C=C/C=C/CPC: activation energy 56 ± 3 kJ/mol   ΔE = -153 ± 3 kJ/mol  (addition)
→ C=C=CC(CC=C)PC: activation energy 107 ± 3 kJ/mol   ΔE = -60 ± 3 kJ/mol  (addition)
→ C=CCC=C=CCPC: activation energy 127 ± 3 kJ/mol   ΔE = -61 ± 3 kJ/mol  (addition)


CCC(O)(CN)CSCl
→ C=S.CCC(=O)CN.Cl: activation energy 201 ± 3 kJ/mol   ΔE = +121 ± 3 kJ/mol
→ CC/C(=C\SCl)CN.O: activation energy 253 ± 3 kJ/mol   ΔE = +60 ± 3 kJ/mol  (loss of water)
→ CCC(O)(C=S)CN.Cl: activation energy 264 ± 3 kJ/mol   ΔE = +47 ± 3 kJ/mol  (loss of hydrogen chloride)
→ CC/C(=C/SCl)CN.O: activation energy 274 ± 3 kJ/mol   ΔE = +65 ± 3 kJ/mol  (loss of water)
→ C/C=C(\CN)CSCl.O: activation energy 292 ± 3 kJ/mol   ΔE = +61 ± 3 kJ/mol  (loss of water)
→ CC/C(=C/N)CSCl.O: activation energy 304 ± 3 kJ/mol   ΔE = +33 ± 3 kJ/mol  (loss of water)
→ CCC(=O)CN.CSCl: activation energy 366 ± 3 kJ/mol   ΔE = +44 ± 3 kJ/mol
→ CC.NCC(=O)CSCl: activation energy 374 ± 3 kJ/mol   ΔE = +57 ± 3 kJ/mol  (loss of ethane)
→ C=N.CCC(O)CSCl: activation energy 446 ± 3 kJ/mol   ΔE = +110 ± 3 kJ/mol


C=C/C=C/Cc1ccccc1.O=[O+][O-]
→ C=C[C@@H]1OOO[C@H]1Cc1ccccc1: activation energy 14 ± 2 kJ/mol   ΔE = -230 ± 2 kJ/mol  ([3+2] cycloaddition)


C=C(C)c1ccc(Cl)cc1.F
→ CC(C)(F)c1ccc(Cl)cc1: activation energy 176 ± 3 kJ/mol   ΔE = -65 ± 3 kJ/mol  (addition)
→ CC(C)=C1C=CC(Cl)=CC1F: activation energy 219 ± 3 kJ/mol   ΔE = +73 ± 3 kJ/mol  (addition)
→ CC(CF)c1ccc(Cl)cc1: activation energy 225 ± 3 kJ/mol   ΔE = -40 ± 3 kJ/mol  (addition)
→ C=C(C)C1(F)C=CC(Cl)=CC1: activation energy 257 ± 3 kJ/mol   ΔE = +92 ± 3 kJ/mol  (addition)
→ C=C(C)C1=CC=C(Cl)CC1F: activation energy 260 ± 3 kJ/mol   ΔE = +71 ± 3 kJ/mol  (addition)
→ C=C(C)C1=CC=C(Cl)C(F)C1: activation energy 263 ± 3 kJ/mol   ΔE = +73 ± 3 kJ/mol  (addition)


C=C(C)C1CC1.Cl
→ CC(C)(Cl)C1CC1: activation energy 103 ± 2 kJ/mol   ΔE = -87 ± 2 kJ/mol  (addition)
→ CC(CCl)C1CC1: activation energy 174 ± 2 kJ/mol   ΔE = -73 ± 2 kJ/mol  (addition)
→ C.C=C(Cl)C1CC1: activation energy 335 ± 2 kJ/mol   ΔE = +13 ± 2 kJ/mol
→ C1CC1.C=C(C)Cl: activation energy 348 ± 2 kJ/mol   ΔE = +29 ± 2 kJ/mol


C=C/C=C/P(C)C.c1c[nH]cn1
→ CP(C)[C@@H]1C=CC[C@@H]2NC=N[C@@H]21: activation energy 126 ± 4 kJ/mol   ΔE = -84 ± 4 kJ/mol  ([4+2] cycloaddition)
→ C[C@@H](/C=C/P(C)C)[C@H]1C=NC=N1: activation energy 191 ± 4 kJ/mol   ΔE = -25 ± 4 kJ/mol  (addition)
→ C=C/C=C/P(C)CC1C=NCN1: activation energy 307 ± 4 kJ/mol   ΔE = +30 ± 4 kJ/mol  (addition)
→ CP(C)/C=C/CCn1ccnc1: activation energy 311 ± 4 kJ/mol   ΔE = -70 ± 4 kJ/mol  (addition)


C/C(=C/O)c1ccc(C(F)(F)F)cc1
→ C/C(C=O)=C1\C=CC(C(F)(F)F)=CC1: activation energy 157 ± 4 kJ/mol   ΔE = +86 ± 4 kJ/mol  ([1,5] hydrogen shift)


N/C=C1/CC=C(O)ON1
→ N=C1C[C@@H](C(=O)O)[C@H]1N: activation energy 51 ± 3 kJ/mol   ΔE = -212 ± 3 kJ/mol  ([3,3] sigmatropic shift)
→ N/C=C1/CCC(=O)ON1: activation energy 213 ± 3 kJ/mol   ΔE = -88 ± 3 kJ/mol  ([1,3] hydrogen shift)